Partners for CC(=O)CCN=C=O: lowest computed barriers found (gas phase, electronic energies; relative to separate molecules; from a machine-learned potential, ±0.7 kcal/mol)

| partner | products | barrier (kcal/mol) | reaction energy (kcal/mol) |
|---|---|---|---|
| formic acid | CC(=O)CCNC(=O)OC=O | 11.1 | -15.0 |
| silane | CC(=O)CCN([SiH3])C=O | 32.0 | -34.4 |
| hydroxylamine | CC(O)(CCN=C=O)ON | 35.5 | -11.1 |
| methyl vinyl ether | C=C(CCN=C=O)OCCOC | 51.9 | +0.1 |